Calculated reactions (gas phase, electronic energies; reactants and products apart; from a machine-learned potential)

CCC[C@@H]1N[C@@H]1[C@:1](C)([OH:2])[SH:3]>>CCC[C@@H]1N[C@@H]1[C:1](C)=[S:3].[OH2:2]
broken C1-O2, S3-H4; formed O2-H4
Ea = 44.0 ± 0.7 kcal/mol, reaction energy 9.4 ± 0.7 kcal/mol

CCC[C@@H]1N[C@@H]1[C@:1](S)([CH3:2])[OH:3]>>CCC[C@@H]1N[C@@H]1[C:1](S)=[CH2:2].[OH2:3]
broken C1-O3, C2-H4; formed O3-H4
Ea = 72.1 ± 0.7 kcal/mol, reaction energy 13.1 ± 0.7 kcal/mol

CCC[C@@H]1N[C@@H]1[C@:1](S)([CH3:2])[OH:3]>>CCC[C@@H]1N[C@@H]1[C:1](S)=[O:3].[CH4:2]
broken C1-C2, O3-H4; formed C2-H4
Ea = 84.8 ± 0.7 kcal/mol, reaction energy 0.4 ± 0.7 kcal/mol

CCC[C@@H]1N[C@@H]1[C@@:1](O)([CH3:2])[SH:3]>>CCC[C@@H]1N[C@@H]1[C:1](O)=[S:3].[CH4:2]
broken C1-C2, S3-H4; formed C2-H4
Ea = 85.7 ± 2.1 kcal/mol, reaction energy 2.7 ± 0.7 kcal/mol

* * *

C[C:2]#CC=[CH2:1].O[C:3]1=[N:4]CC1F>>C[C:2]1=C=C[CH2:1][N:4]2C[C@@H](F)[C@@:3]12O
formed C1-N4, C2-C3
Ea = 28.0 ± 0.8 kcal/mol, reaction energy -5.8 ± 0.8 kcal/mol

C=C[C:1]#C[CH3:2].O[C:3]1=[N:4]CC1F>>C=C[C:1](=C=[CH2:2])[C@@:3]1(O)[C@@H](F)C[NH:4]1
broken C2-H5; formed C1-C3, H5-N4
Ea = 32.7 ± 0.8 kcal/mol, reaction energy -15.3 ± 0.8 kcal/mol

* * *

CC(C)OC(=O)C(C=[CH2:1])=[CH2:2]>>CC(C)OC(=O)C1=C[CH2:1][CH2:2]1
formed C1-C2
Ea = 42.4 ± 0.4 kcal/mol, reaction energy 7.6 ± 0.4 kcal/mol

C=[CH:1]C(C(OC(C)C)=[O:3])=[CH2:2]>>C=[C:1]1/C(=C(/OC(C)C)[OH:3])[CH2:2]1
broken C1-H4; formed C1-C2, O3-H4
Ea = 88.5 ± 0.5 kcal/mol, reaction energy 50.5 ± 0.4 kcal/mol

C=[CH:1]C(=[CH2:2])[C:3](OC(C)C)=[O:4]>>C=[C:1]=C1[CH2:2][C:3]1(OC(C)C)[OH:4]
broken C1-H5; formed C2-C3, O4-H5
Ea = 92.0 ± 0.4 kcal/mol, reaction energy 60.5 ± 0.4 kcal/mol

C=CC(=C)[C:1](=[O:2])[O:3][CH:4](C)C>>C=CC(=C)[C:1][OH:2].C[C:4](C)=[O:3]
broken C1-O3, C4-H5; formed O2-H5
Ea = 102.4 ± 0.4 kcal/mol, reaction energy 77.9 ± 0.4 kcal/mol

* * *

CC[C:1](=O)[O:2][CH:3](F)[Br:4]>>CC[C:1](=O)[Br:4].F[CH:3]=[O:2]
broken C1-O2, C3-Br4; formed C1-Br4
Ea = 32.7 ± 0.6 kcal/mol, reaction energy 4.9 ± 0.6 kcal/mol

CC[C:1](=O)[O:2][CH:3](Br)[F:4]>>Br[CH:3]=[O:2].CC[C:1](=O)[F:4]
broken C1-O2, C3-F4; formed C1-F4
Ea = 45.6 ± 0.6 kcal/mol, reaction energy 5.8 ± 0.6 kcal/mol

O=C(C[CH3:1])O[CH:2](F)[Br:3]>>O=C1C[CH2:1][CH:2](F)O1.[BrH:3]
broken C1-H4, C2-Br3; formed C1-C2, Br3-H4
Ea = 73.0 ± 0.6 kcal/mol, reaction energy -2.8 ± 0.6 kcal/mol

C[CH2:1]C(OC(F)Br)=[O:2]>>C/[CH:1]=C(\OC(F)Br)[OH:2]
broken C1-H3; formed O2-H3
Ea = 76.8 ± 0.6 kcal/mol, reaction energy 25.2 ± 0.6 kcal/mol

C[CH2:1]C(OC(F)Br)=[O:2]>>C/[CH:1]=C(/OC(F)Br)[OH:2]
broken C1-H3; formed O2-H3
Ea = 81.1 ± 0.6 kcal/mol, reaction energy 25.7 ± 0.6 kcal/mol

* * *

C/C(=N/[CH3:1])[C@@:2]12SNC[C@@H]1[CH2:3]2>>C/C(N=[CH2:1])=[C:2]1\SNCC1[CH3:3]
broken C1-H4, C2-C3; formed C3-H4
Ea = 48.5 ± 0.7 kcal/mol, reaction energy -9.1 ± 0.7 kcal/mol

* * *

NCC(=[CH2:1])[O:2][CH2:3][NH2:4]>>NCC([CH3:1])=[O:2].[CH2:3]=[NH:4]
broken O2-C3, N4-H5; formed C1-H5
Ea = 37.9 ± 0.5 kcal/mol, reaction energy 5.6 ± 0.5 kcal/mol

C=C(CN)[O:1][CH2:2][NH2:3]>>C=C(CN)[OH:1].[CH2:2]=[NH:3]
broken O1-C2, N3-H4; formed O1-H4
Ea = 47.6 ± 0.5 kcal/mol, reaction energy 15.5 ± 0.5 kcal/mol

NC[C:2](=[CH2:1])[O:3]CN>>NC[C:2]#[CH:1].NC[OH:3]
broken C1-H4, C2-O3; formed O3-H4
Ea = 85.3 ± 0.5 kcal/mol, reaction energy 33.8 ± 0.5 kcal/mol

* * *

C[NH:1]C#[N:2].NC(F)C=[C:3]=[O:4]>>C[N:1]=C=[N:2]/[C:3](=C/C(N)F)[OH:4]
broken N1-H5; formed N2-C3, H5-O4
Ea = 34.4 ± 0.7 kcal/mol, reaction energy -15.8 ± 0.7 kcal/mol

C[NH:1]C#[N:2].NC(F)[CH:3]=[C:4]=O>>C[N:1]=C=[N:2][C:4](=O)[CH2:3]C(N)F
broken N1-H5; formed N2-C4, H5-C3
Ea = 36.2 ± 0.7 kcal/mol, reaction energy -28.0 ± 0.7 kcal/mol

CN[C:1]#[N:2].NC(F)[CH:3]=C=[O:4]>>CN[C:1](=[NH:2])[O:4]C#[C:3]C(N)F
broken C3-H5; formed C1-O4, N2-H5
Ea = 45.6 ± 0.7 kcal/mol, reaction energy 18.2 ± 0.7 kcal/mol

C[NH:1]C#[N:2].NC(F)[CH:3]=[C:4]=O>>C[N:1]=C=[N:2][C@H:3]([C@@H](N)F)[CH:4]=O
broken N1-H5; formed N2-C3, H5-C4
Ea = 61.3 ± 0.7 kcal/mol, reaction energy -13.7 ± 0.7 kcal/mol

* * *

ClOC[CH:4]=[O:3].O[C:2]1=C([NH2:1])OC1>>O[C@:2]1([C@H:4](COCl)[OH:3])COC1=[NH:1]
broken N1-H5; formed C2-C4, H5-O3
Ea = 17.1 ± 0.8 kcal/mol, reaction energy -40.8 ± 0.8 kcal/mol